Loss of dimethylamine: 4 computed examples (gas phase, no zero-point energy; closed-shell steps only)

barrier in eV
C=C(C)C(C)(N)N(C)C → C=C(C)C(C)=N.CNC: 2.29 ± 0.03
C=C(C)C(C)(N)N(C)C → C=C(C)C(=C)N.CNC: 2.94 ± 0.03
CNC[Si](C)(C)N → C=[Si](C)N.CNC: 3.82 ± 0.02
CCC1=CCN1N(C)C → CCC1=CC=N1.CNC: 2.57 ± 0.09